Calculated reaction path (electronic energies, gas phase; from a machine-learned potential, ±1.4 kcal/mol)

C=NOC1=NN(C)SC1 → C=NN1C(=O)CSN1C ([1,3] shift of a group)

Reactant (Å):
C -0.613 -1.916 -3.063
N -0.009 -1.523 -2.016
O -0.611 -0.346 -1.539
C -0.021 0.084 -0.390
N -0.630 0.968 0.287
N 0.176 1.491 1.300
C -0.622 1.742 2.496
S 1.465 0.321 1.666
C 1.380 -0.314 -0.012
H -1.462 -1.387 -3.482
H -0.227 -2.815 -3.519
H 0.027 2.183 3.249
H -1.398 2.454 2.229
H -1.076 0.830 2.889
H 2.100 0.157 -0.685
H 1.524 -1.388 -0.027

Transition state (Å), 20.9 kcal/mol above it:
C -1.218 -2.074 -2.791
N -0.624 -1.961 -1.692
O -0.190 -0.074 -1.752
C 0.250 0.289 -0.624
N -0.495 0.930 0.261
N 0.203 1.345 1.306
C -0.530 1.566 2.536
S 1.794 0.605 1.472
C 1.681 -0.033 -0.204
H -1.335 -1.239 -3.480
H -1.629 -3.048 -3.054
H 0.105 2.122 3.223
H -1.412 2.150 2.296
H -0.824 0.620 2.994
H 2.392 0.455 -0.869
H 1.829 -1.110 -0.235

Product (Å), at -17.1 kcal/mol:
C -2.176 -0.832 -0.874
N -1.329 -0.543 0.037
O 0.134 -0.532 -2.441
C 0.539 -0.103 -1.394
N -0.300 0.329 -0.340
N 0.537 0.756 0.739
C -0.169 0.872 2.007
S 1.911 -0.344 0.795
C 2.001 -0.037 -0.974
H -2.140 -0.444 -1.882
H -2.964 -1.510 -0.579
H 0.538 1.296 2.715
H -0.995 1.565 1.867
H -0.555 -0.074 2.382
H 2.419 0.949 -1.174
H 2.551 -0.808 -1.501

Bond lengths, start to saddle to product (Å; atoms in order): N2-O3 1.41, 1.94, 2.88; N2-N5 3.45, 3.49, 1.40